Calculated reaction energies (electronic energies, gas phase; products apart; machine-learned potential, ±0.03 eV)

reactant: CB(O[CH:1]([CH3:2])[Br:3])C(C)=N
product: CB(O[CH:1]=[CH2:2])C(C)=N.[BrH:3]
bonds: broken C1–Br3, C2–H4; formed Br3–H4
reaction energy: +0.97 eV

reactant: CB(O[CH:1]([CH3:2])[Br:3])C(C)=N
product: CB(O[CH2:1][CH2:2][Br:3])C(C)=N
bonds: broken C1–Br3, C2–H4; formed C1–H4, C2–Br3
reaction energy: +0.14 eV

reactant: CB(OC(C)Br)[C:1]([CH3:2])=[NH:3]
product: CB(OC(C)Br)[C:1]#[N:3].[CH4:2]
bonds: broken C1–C2, N3–H4; formed C2–H4
reaction energy: -0.20 eV

reactant: CB(OC(C)Br)C([CH3:1])=[NH:2]
product: CB(OC(C)Br)C(=[CH2:1])[NH2:2]
bonds: broken C1–H3; formed N2–H3
reaction energy: -0.07 eV

reactant: CC(Br)O[B:1](C)[C:2](C)=[NH:3]
product: CC(Br)O[B:1](C)/[N:3]=[CH:2]/C
bonds: broken B1–C2, N3–H4; formed B1–N3, C2–H4
reaction energy: -0.78 eV